Easiest computed reactions found for C#CCC(=O)OC, by partner (gas phase, electronic energies; relative to separate molecules; closed-shell steps only; ±3 kJ/mol)

| partner | products | barrier (kJ/mol) | reaction energy (kJ/mol) |
|---|---|---|---|
| phosphaethene | COC(=O)C=C=CPC | 56 | -149 |
| formonitrile oxide | COC(=O)Cc1ccno1 | 57 | -340 |
| hydroxyborane | C=C(BO)CC(=O)OC | 63 | -226 |
| hydrogen bromide | C#CCC(O)(Br)OC | 75 | +6 |
| dimethylborane | C/C=C1/C/C(=[O+]/C)O[BH-]1C | 80 | -197 |
| phenol | C=C(CC(=O)OC)C1C=CC=CC1=O | 138 | -89 |
| pyridine | COC(=O)CC1=C[C@@H]2C=C[C@H]1N=C2 | 138 | -66 |
| methanethiol | C#CCC(O)(OC)SC | 167 | +6 |
| hydroxylamine | C=C(CC(=O)OC)ON | 199 | -141 |